Computed reactions and barriers (electronic energies, gas phase; relative to the pair in contact; products in contact; closed-shell steps only; ±0.6 kcal/mol)

[O-]C#[C:1]CCCl.[OH2:2]>>O=C=[C:1](CCCl)[O-:2].[H:3][H:4]
broken H3–O2, O2–H4; formed C1–O2, H3–H4
ΔE +32.5 kcal/mol   barrier 87.0 kcal/mol